Calculated relative energies of isomers, kcal/mol (gas phase, no zero-point energy; best shapes found; from a machine-learned potential, ±0.4 kcal/mol)

isomer,energy
CC1=C(C(O)[SiH3])N=CCC1,0.0
C[C@@]12CC[C@@H]1N=C2[C@@H](O)[SiH3],28.1
C=C[C@]1(C)C=N[C@H]1[C@@H](O)[SiH3],31.8
C=C[C@@H]1NC([C@@H](O)[SiH3])=C1C,34.0

isomer,energy
CC(=O)/C=C/Br,0.0
CC(=O)/C=C\Br,2.5
CC(O)=C=CBr,24.4
CC#CC(O)Br,25.7
C#CC(C)(O)Br,26.9